Substituent effects on [R]C1CC1C=C, calculated (electronic energies, gas phase; closed-shell steps only; lowest routes found)

R = benzyl: C=C[C@H]1C[C@H]1Cc1ccccc1 → C=CC(=C)CCc1ccccc1

| R | barrier (kJ/mol) | reaction energy (kJ/mol) |
|---|---|---|
| 4-methylphenyl | 283 ± 9 | -39 ± 2 |
| trimethylsilyl | 290 ± 9 | -45 ± 3 |
| cyclopropyl | 297 ± 9 | -39 ± 1 |
| tert-butyl | 305 ± 9 | -47 ± 2 |
| benzyl | 306 ± 9 | -42 ± 2 |